Addition, calculated (electronic energies, gas phase; relative to separate molecules; closed-shell steps only)

(barrier, reaction energy; kcal/mol)
C=[O+][O-].O=C1C=C(F)C(=O)N1 → O=C1N=C(OCOO)C=C1F: -10.9 ± 0.8, -29.7 ± 0.8
COC(=O)CN=C=N.O=CO → COC(O)(CN=C=N)OC=O: 14.6 ± 0.8, 4.3 ± 0.8
C=COC.CN=C=N → COC(C)N(C)C#N: 27.0 ± 0.6, -26.7 ± 0.6
Br.C#CC1=CC(=O)NC1=O → C=C=C1C(=O)NC(=O)C1Br: 30.3 ± 0.7, -18.1 ± 0.7
Br.C=C(C)C1=CC(=O)NC1=O → CC(C)(Br)C1=CC(=O)NC1=O: 31.2 ± 2.2, -18.2 ± 0.8
CC(C)(C)CN=C=N.N → CC(C)(C)CN=C(N)N: 32.0 ± 0.6, -23.1 ± 0.6
C#CCN=C=N.C1=CCC=C1 → N=C=NC=C=CC1C=CCC1: 32.3 ± 0.9, -23.3 ± 0.8
C1=CCC=C1.CN=C=N → CN(C#N)C1CC=CC1: 33.2 ± 0.6, -19.9 ± 0.6
Nc1ccccc1.O=C1C=C(CF)C(=O)N1 → N=C1C=CC=C[C@H]1[C@@]1(O)C=C(CF)C(=O)N1: 35.7 ± 1.2, 20.1 ± 1.1
CCO.N=C=NCCCl → CCO/C(N)=N\CCCl: 36.5 ± 0.6, -22.1 ± 0.6
CCN=C=N.c1cc[nH]c1 → CCNC(=N)C1C=CN=C1: 37.5 ± 0.7, -5.9 ± 0.7
C=COC.N=C=NCc1cccs1 → COC(C)C(=N)/N=C/c1cccs1: 37.6 ± 0.9, -27.7 ± 0.9
C=CO.CCN=C=N → C/C=N/C(=N)CCO: 38.3 ± 0.6, -21.7 ± 0.6
N.O=CC1=CC(=O)NC1=O → NC1(O)C=C(C=O)C(=O)N1: 38.4 ± 0.7, -0.6 ± 0.7
C[Si](C)(C)C1=CC(=O)NC1=O.NO → C[Si](C)(C)C1=CC(=O)NC1(O)NO: 39.1 ± 0.9, -2.2 ± 0.9
C=C/C=C/OC.CSCN=C=N → CO/C=C/CCN(C#N)CSC: 40.3 ± 0.8, -19.8 ± 0.8
C/C(=C\Br)ON.CSc1cscn1 → C=C(ON)[C@H](Br)[C@@]1(SC)CSC=N1: 45.1 ± 0.9, -8.3 ± 0.9
C=[N+]=[N-].N=C=NCS → C=[N+]([NH-])C(=N)/N=C/S: 46.6 ± 0.6, 4.2 ± 0.6
CS(=O)(=O)C1=CC(=O)NC1=O.F → CS(=O)(=O)[C@H]1C(=O)NC(=O)[C@@H]1F: 50.1 ± 0.8, -12.1 ± 0.8
CCN=C=N.c1cc[nH]c1 → CCNC(=N)c1cc[nH]c1: 55.2 ± 0.8, -26.8 ± 0.7
CN=C=N.Oc1ccccc1 → C=NC(=N)C1C=C(O)C=CC1: 56.8 ± 0.8, 12.7 ± 0.8
C=CO.N=C=NCC(N)=O → NC(=O)CN=C=NCCO: 62.5 ± 0.7, -15.5 ± 0.7
N.N=C=NCCCO → N[C]N(N)CCCO: 63.3 ± 0.6, 29.2 ± 0.6
N=C=NCc1ccccc1.NO → N=C=NCC1=CC(NO)CC=C1: 67.2 ± 0.8, 14.2 ± 0.8
C#N.O=C1C=C(OC(F)(F)F)C(=O)N1 → C=NOC1=NC(=O)C=C1OC(F)(F)F: 80.0 ± 1.0, 56.4 ± 1.0